Calculated reactions (gas phase, no zero-point energy)

From C=C=C(S)C(C)(F)Br

| product | barrier (kJ/mol) |
|---|---|
| Br.C#C/C(S)=C(\C)F | 177 ± 2 |
| Br.C#C/C(S)=C(/C)F | 178 ± 2 |
| Br.C=C=C(S)C(=C)F | 193 ± 2 |
| C=CC(=S)C(C)(F)Br | 200 ± 2 |
| C=C1S[C@H]1[C@@](C)(F)Br | 235 ± 9 |
| CC1=C(C(C)(F)Br)S1 | 239 ± 2 |
| C=C=C(S)C(=C)Br.F | 285 ± 2 |


From C1=CC(Cc2ccccc2)C1

| product | barrier (kJ/mol) |
|---|---|
| C=C/C=C/Cc1ccccc1 | 143 ± 2 |
| C1=CC[C@]2(C=C1)C[C@@H]1C=C[C@@H]12 | 279 ± 9 |
| C1=C[C@H]2C(=CC1)C[C@@H]1C=C[C@@H]12 | 411 ± 2 |


From CC1C=C(C#N)C1

| product | barrier (kJ/mol) |
|---|---|
| C=C(C#N)/C=C/C | 141 ± 2 |
| C=CCC(=C)C#N | 321 ± 9 |
| C[C@@H]1[C@H]2[C@@H](C#N)[C@@H]12 | 353 ± 2 |
| N=C=C1C[C@H]2C[C@@H]12 | 438 ± 2 |